C=O with 6 partners: lowest calculated barriers found (gas phase, electronic energies; relative to separate molecules; from a machine-learned potential)

| partner | products | barrier (kcal/mol) | reaction energy (kcal/mol) |
|---|---|---|---|
| 1-methoxybutadiene | COC1C=CCCO1 | 20.0 ± 0.3 | -34.4 ± 0.3 |
| hydrogen bromide | OCBr | 21.1 ± 0.2 | -16.3 ± 0.3 |
| methylamine | CNCO | 22.8 ± 0.3 | -17.6 ± 0.3 |
| aniline | N=C1C=CC=CC1CO | 24.8 ± 0.7 | 4.7 ± 0.6 |
| ammonia | NCO | 28.9 ± 0.2 | -14.6 ± 0.2 |
| methyl vinyl ether | COC1CCO1 | 38.2 ± 0.3 | -15.0 ± 0.2 |